Computed reactant, transition state and product (gas phase, electronic energies; ±0.03 eV)

O=C=C1CCS/C1=N/S → O=CC1=C(N=S)SCC1 ([1,5] hydrogen shift)

Start (Å)
O 1.91 -0.59 -2.26
C 1.19 -0.32 -1.40
C 0.47 -0.04 -0.32
C 1.07 -0.22 1.06
C -0.10 -0.66 1.94
S -1.52 0.32 1.38
C -0.94 0.37 -0.29
N -1.74 0.75 -1.21
S -1.08 0.92 -2.76
H 1.87 -0.96 1.07
H 1.46 0.73 1.42
H 0.08 -0.45 2.99
H -0.31 -1.72 1.81
H -2.26 1.02 -3.38

Saddle point (Å), 1.08 eV above the start
O 1.53 0.52 -2.32
C 0.54 0.15 -1.75
C 0.18 -0.08 -0.40
C 0.84 0.59 0.76
C -0.20 0.67 1.88
S -1.31 -0.76 1.67
C -0.95 -0.82 -0.05
N -1.76 -1.40 -0.93
S -1.14 -1.62 -2.39
H 1.69 -0.03 1.07
H 1.23 1.57 0.51
H -0.80 1.58 1.79
H 0.24 0.63 2.87
H -0.48 0.04 -2.41

Product (Å), 0.81 eV from the start
O 1.53 0.95 -2.07
C 0.48 0.40 -1.82
C 0.09 0.04 -0.46
C 0.84 0.57 0.73
C -0.13 0.56 1.91
S -1.29 -0.81 1.61
C -0.99 -0.72 -0.11
N -1.90 -1.33 -0.95
S -1.37 -2.18 -2.17
H 1.69 -0.09 0.92
H 1.24 1.56 0.54
H -0.71 1.49 1.95
H 0.35 0.40 2.86
H -0.24 0.18 -2.62

Bond lengths, start to saddle to product (Å; atoms in order): S9–H14 1.34, 1.79, 2.65; C2–H14 4.19, 1.22, 1.10


C#C/C(=C\CC)C(O)Cl → C#C/C(C=O)=C\CC.Cl (loss of hydrogen chloride)

Start (Å)
C -1.12 -0.67 -2.63
C -0.81 -0.68 -1.46
C -0.46 -0.75 -0.08
C -0.01 0.30 0.62
C 0.21 1.67 0.07
C 1.67 2.10 0.19
C -0.63 -2.10 0.55
O -0.06 -2.12 1.80
Cl -2.41 -2.50 0.65
H -1.39 -0.65 -3.66
H 0.24 0.14 1.66
H -0.11 1.71 -0.98
H -0.42 2.37 0.62
H 2.31 1.45 -0.39
H 1.80 3.12 -0.17
H 2.00 2.07 1.23
H -0.24 -2.88 -0.11
H -0.19 -3.00 2.18

Saddle point (Å), 1.25 eV above the start
C -0.74 -0.69 -2.76
C -0.54 -0.69 -1.57
C -0.31 -0.74 -0.17
C -0.02 0.36 0.58
C 0.15 1.73 0.06
C 1.61 2.18 0.19
C -0.42 -2.02 0.47
O 0.02 -2.18 1.67
Cl -2.52 -3.14 1.52
H -0.92 -0.68 -3.81
H 0.12 0.20 1.65
H -0.17 1.78 -0.98
H -0.48 2.40 0.65
H 2.26 1.54 -0.42
H 1.72 3.21 -0.16
H 1.95 2.13 1.22
H -0.76 -2.88 -0.09
H -0.59 -2.91 2.02

Product (Å), 0.05 eV from the start
C -0.96 -0.47 -2.80
C -0.75 -0.43 -1.61
C -0.52 -0.46 -0.21
C 0.04 0.56 0.48
C 0.51 1.84 -0.09
C 2.00 2.05 0.18
C -0.93 -1.69 0.51
O -0.80 -1.84 1.71
Cl -1.88 -4.71 2.19
H -1.14 -0.49 -3.85
H 0.15 0.41 1.55
H 0.31 1.87 -1.16
H -0.05 2.66 0.37
H 2.59 1.27 -0.31
H 2.33 3.02 -0.20
H 2.22 2.02 1.25
H -1.36 -2.49 -0.11
H -1.41 -3.51 2.16

Bond lengths, start to saddle to product (Å; atoms in order): C7–Cl9 1.82, 2.60, 3.59; O8–H18 0.96, 1.01, 1.83; Cl9–H18 2.73, 2.01, 1.30